Calculated reaction path (gas phase, no zero-point energy; ±3 kJ/mol)

C#CC1(S)NCO1 → C#CC(=S)NCO

12
reactant, positions in Å
C -0.2 -1.9 -2.1
C -0.2 -1.0 -1.3
C -0.1 0.1 -0.3
S -0.4 1.6 -1.3
N 1.0 0.1 0.6
C 0.1 0.1 1.7
O -1.0 -0.0 0.8
H -0.3 -2.7 -2.8
H -0.4 2.4 -0.2
H 1.6 0.9 0.5
H 0.0 1.1 2.2
H 0.2 -0.7 2.4

12
transition state, 145 kJ/mol above the reactant
C -0.3 -2.0 -2.0
C -0.2 -1.0 -1.3
C 0.1 0.2 -0.5
S -0.2 1.8 -1.3
N 1.1 0.1 0.5
C 0.2 0.3 1.6
O -1.0 0.4 0.7
H -0.5 -2.8 -2.6
H -1.0 1.4 0.2
H 1.8 0.9 0.4
H 0.3 1.3 2.1
H 0.1 -0.5 2.2

12
product, -124 kJ/mol relative to the reactant
C -0.3 -1.9 -1.6
C 0.1 -0.8 -1.4
C 0.6 0.5 -1.1
S 1.1 1.5 -2.3
N 0.6 0.9 0.2
C 0.1 0.1 1.3
O -1.3 0.2 1.4
H -0.6 -2.9 -1.9
H -1.6 1.1 1.6
H 0.9 1.8 0.4
H 0.5 0.5 2.2
H 0.3 -0.9 1.1

Bond lengths, start to saddle to product (Å; atoms in order): C3–O7 1.43, 1.58, 3.17; S4–H9 1.34, 1.70, 4.78; O7–H9 2.71, 1.20, 0.96


CN=C=NC(=O)C1=CCC1C → C=C/C(=C/C)C(=O)N=C=NC (ring opening)

21
reactant, positions in Å
C 4.2 -1.9 1.0
N 2.9 -1.3 1.3
C 2.0 -0.8 0.7
N 1.0 -0.2 0.2
C -0.0 -0.9 -0.4
O 0.0 -2.1 -0.7
C -1.2 -0.1 -0.8
C -2.3 -0.3 -1.4
C -2.8 1.1 -1.3
C -1.5 1.4 -0.5
C -1.6 1.9 0.9
H 4.9 -1.3 1.6
H 4.4 -1.8 -0.1
H 4.2 -2.9 1.2
H -2.8 -1.2 -1.8
H -3.0 1.6 -2.2
H -3.7 1.2 -0.6
H -0.8 2.1 -1.1
H -2.2 1.2 1.5
H -1.9 2.9 0.9
H -0.6 1.9 1.4

21
transition state, 138 kJ/mol above the reactant
C 3.8 -2.1 1.3
N 2.5 -1.7 1.6
C 1.7 -1.1 1.0
N 0.8 -0.3 0.6
C -0.2 -0.9 -0.3
O -0.2 -2.0 -0.6
C -1.1 0.1 -0.9
C -2.2 -0.1 -1.7
C -3.0 0.9 -1.6
C -1.2 1.5 -0.6
C -1.0 2.2 0.7
H 4.5 -1.6 1.9
H 4.0 -2.0 0.3
H 3.9 -3.2 1.6
H -2.2 -0.9 -2.5
H -3.6 1.4 -2.4
H -3.4 1.1 -0.6
H -1.1 2.1 -1.5
H -1.5 1.6 1.5
H -1.4 3.2 0.7
H 0.1 2.3 0.9

21
product, -21 kJ/mol relative to the reactant
C 3.3 -2.6 1.7
N 2.0 -1.8 1.8
C 1.4 -1.1 1.1
N 0.8 -0.2 0.6
C -0.2 -0.6 -0.4
O -0.2 -1.7 -0.9
C -1.1 0.5 -0.9
C -2.0 0.1 -1.9
C -3.3 0.6 -2.1
C -1.1 1.8 -0.4
C -0.2 2.4 0.7
H 4.0 -2.2 2.4
H 3.7 -2.5 0.7
H 3.1 -3.6 2.0
H -1.7 -0.6 -2.6
H -3.9 0.3 -2.9
H -3.7 1.3 -1.3
H -1.7 2.5 -0.9
H -0.3 1.9 1.6
H -0.6 3.4 0.9
H 0.8 2.5 0.4

Changing bonds at start, saddle and product (Å; atoms numbered as listed): C9–C10 1.57, 2.15, 3.00